Calculated reactions, lowest barriers found (gas phase, no zero-point energy; products apart; closed-shell steps only; machine-learned potential)

Start: CC/C(C)=C(/C)O/C=N/C
1. C/C=C(/C)C(C)=O.C=NC; energy change 61 ± 3 kJ/mol; barrier 285 ± 3 kJ/mol

---

Start: OC[C@H]1C[C@H]1F
1. CC(F)/C=C/O; energy change -64 ± 2 kJ/mol; barrier 277 ± 9 kJ/mol

---

Start: C=CC([SiH3])N=C=O
1. N#COC/C=C/[SiH3]; energy change 96 ± 2 kJ/mol; barrier 172 ± 2 kJ/mol  ([3,3] sigmatropic shift)
2. N#COC/C=C\[SiH3]; energy change 101 ± 2 kJ/mol; barrier 176 ± 2 kJ/mol  ([3,3] sigmatropic shift)
3. O=C1CC([SiH3])C=N1; energy change -46 ± 2 kJ/mol; barrier 204 ± 2 kJ/mol
4. C=CC1[SiH2]N1C=O; energy change 57 ± 2 kJ/mol; barrier 239 ± 2 kJ/mol
5. C=C=C[SiH3].N#CO; energy change 194 ± 2 kJ/mol; barrier 281 ± 2 kJ/mol
6. C=CC=[SiH2].N#CO; energy change 223 ± 2 kJ/mol; barrier 292 ± 2 kJ/mol
7. C=C=C[SiH3].N=C=O; energy change 91 ± 2 kJ/mol; barrier 338 ± 2 kJ/mol  (loss of isocyanic acid)
8. C=CC1N=C(O)[SiH2]1; energy change 65 ± 2 kJ/mol; barrier 355 ± 2 kJ/mol
9. C=C/C([SiH3])=N\[C]O; energy change 197 ± 2 kJ/mol; barrier 367 ± 2 kJ/mol  ([1,4] hydrogen shift)

---

Start: CCC(=O)C1(P)CS1
1. CCC(=O)C(=P)CS; energy change 7 ± 2 kJ/mol; barrier 196 ± 2 kJ/mol
2. C=[S+]/C(P)=C(\[O-])CC; energy change 114 ± 2 kJ/mol; barrier 213 ± 2 kJ/mol  (ring opening)
3. CCC(=O)/C(P)=C\S; energy change -4 ± 2 kJ/mol; barrier 217 ± 9 kJ/mol